Calculated relative energies of isomers, kcal/mol (electronic energies, gas phase; best shapes found; ±0.6 kcal/mol)

| isomer | energy |
|---|---|
| CC[SiH]1CCC(C)(C)C1 | 0 |
| CC1CCC(C)(C)C[SiH2]1 | 5 |
| C=CC(C)(C)C[SiH2]CC | 25 |